Calculated reaction energies (electronic energies, gas phase; relative to separate molecules; products apart, ions in contact; closed-shell steps only)

reaction, reaction energy (kcal/mol)
C=C(OC)N(C)/C=C/O>>CO/C(C)=[N+](C)/C=C/[O-],+11.1 ± 0.7
C=C(OC)N(C)/C=C/O>>C=C(OC)N(C)CC=O,-8.0 ± 0.6
C=C(OC)N(C)/C=C/O>>C#CN(C)/C=C/O.CO,+41.4 ± 0.6
CC1=CSSC1.O=CONSS>>C=C1CSS[C@H]1[C@@H](O)ONSS,+0.1 ± 0.8
CC1=CSSC1.O=CONSS>>C[C@H]1CSS[C@@H]1N(OC=O)SS,-16.9 ± 0.9
CC1=CSSC1.O=CONSS>>C[C@]1(C=O)CSS[C@H]1ONSS,-3.9 ± 0.8
CC1=CSSC1.O=CONSS>>CC1(N(OC=O)SS)CSSC1,-17.9 ± 0.9
CCC(CC)SC(=O)C(=N)O>>CCC(CC)SC(=O)C(N)=O,-12.2 ± 0.8
CCC(CC)SC(=O)C(=N)O>>C/C=C\CC.N=C(O)C(O)=S,+31.1 ± 0.8
CCC(CC)SC(=O)C(=N)O>>CCC(=S)CC.NC(O)=C=O,+59.3 ± 0.8
CCC(CC)SC(=O)C(=N)O>>CCC(CC)SC(=O)C#N.O,+16.8 ± 0.8
CCC(CC)SC(=O)C(=N)O>>CCC(CC)SC=O.N=C=O,+7.4 ± 0.8
C[C@](N)(O)[C@@](C)(O)Br>>Br.CC(=O)C(C)(N)O,+12.3 ± 0.6
C[C@](N)(O)[C@@](C)(O)Br>>CC(=O)C(C)(O)Br.N,+9.8 ± 0.6
C[C@](N)(O)[C@@](C)(O)Br>>CC(=N)C(C)(O)Br.O,+12.8 ± 0.6
C[C@](N)(O)[C@@](C)(O)Br>>C=C(N)C(C)(O)Br.O,+18.4 ± 0.6
C[C@](N)(O)[C@@](C)(O)Br>>C=C(Br)C(C)(N)O.O,+23.8 ± 0.6
C=C(C)[Si@H](CC)[C@@H](C)O>>CC=O.CC[SiH]=C(C)C,+35.2 ± 0.6
C=C(C)[Si@H](CC)[C@@H](C)O>>C=C(C)[Si@@H](O)[C@H](C)CC,-37.5 ± 0.6
C=C(C)[Si@H](CC)[C@@H](C)O>>C=C[SiH](CC)C(=C)C.O,+8.8 ± 0.6
C=C(C)[Si@H](CC)[C@@H](C)O>>CC[Si@@H]1[C@@H](C)OC1(C)C,+6.1 ± 0.6
C=C(C)[Si@H](CC)[C@@H](C)O>>C=C(C)/[Si](=C/C)CC.O,+29.0 ± 0.6
C=C(C)[Si@H](CC)[C@@H](C)O>>C[C@@H](O)[Si@H]1CCC[C@@H]1C,-12.9 ± 0.6
C=C(C)[Si@H](CC)[C@@H](C)O>>CC[Si@H]1[C@@H](C)CC[C@H]1O,-12.8 ± 0.6
N#[N+][N](C[N+](=O)[O-])[Al-]([Cl])([Cl])[Cl]>>N#N.O=[N+]1C[N](Cl)[Al-]([Cl])([Cl])[O]1,-11.8 ± 0.8
N#[N+][N](C[N+](=O)[O-])[Al-]([Cl])([Cl])[Cl]>>N#[N+][N](CON=O)[Al-]([Cl])([Cl])[Cl],-4.3 ± 0.8
N#[N+][N](C[N+](=O)[O-])[Al-]([Cl])([Cl])[Cl]>>N=N/[N+](=C\[N+](=O)[O-])[Al-]([Cl])([Cl])[Cl],+19.9 ± 0.8
C/C=C(/Br)C=O.CC(O)N(C)N>>CC(O)[N+](C)=N.CC/C(Br)=C/[O-],+37.1 ± 2.2
CC1(C)CCCCCC1(C)N>>CC(=N)CCCCCC(C)C,+5.5 ± 0.8
CNS/C(C)=C(\C)N>>C=N.CC(=S)C(C)N,+15.1 ± 0.6
CNS/C(C)=C(\C)N>>C=C(N)C(C)=S.CN,+10.0 ± 0.6
CNS/C(C)=C(\C)N>>CNSC(C)C(C)=N,+0.5 ± 0.6
C/C(SCN(N)S)=C(/O)F>>C/C(SCN([NH3+])[S-])=C(/O)F,+27.0 ± 0.7
C/C(SCN(N)S)=C(/O)F>>CC(=C=O)SCN(N)S.F,+20.0 ± 0.7
C/C(SCN(N)S)=C(/O)F>>CC(=S)C(=O)F.CN(N)S,+11.6 ± 0.7
C=C=N[C@]1(Cl)C[C@H](C)O1>>CC#N.CC1C=C(Cl)O1,+1.5 ± 0.6
C=C=N[C@]1(Cl)C[C@H](C)O1>>C=C1N=C(Cl)CC(C)O1,-32.9 ± 0.6
C=C=N[C@]1(Cl)C[C@H](C)O1>>C=C=NC(=O)CC(C)Cl,-23.4 ± 0.6
C=C=N[C@]1(Cl)C[C@H](C)O1>>C=C=NC(=O)Cl.C=CC,+3.8 ± 0.6
C=C=N[C@]1(Cl)C[C@H](C)O1>>C#C/N=C(\Cl)CC(C)O,+2.1 ± 0.6
C=C=N[C@]1(Cl)C[C@H](C)O1>>C=C=N.CC1C=C(Cl)O1,+29.4 ± 0.6
C=C=N[C@]1(Cl)C[C@H](C)O1>>C=C1CC(C)OC(Cl)=N1,-35.6 ± 0.6
C=C=N[C@]1(Cl)C[C@H](C)O1>>C#C/N=C(\Cl)OC(C)C,+0.8 ± 0.6
CC1=C2/C(=C/[O-])[NH+]12>>CC#CC(=N)C=O,-85.2 ± 0.5